Calculated reactions, lowest barriers found (electronic energies, gas phase; products apart; ±0.6 kcal/mol)

C=C=CC(Br)COCC

| product | barrier (kcal/mol) | reaction energy (kcal/mol) |
|---|---|---|
| Br.C=C=C/C=C\OCC | 47.1 | 14.5 |
| Br.C#C/C=C\COCC | 48.9 | 20.1 |